Ring closure (ring of 4): 6 computed examples (gas phase, electronic energies; machine-learned potential, ±0.6 kcal/mol)

barrier in kcal/mol
O=N/C(=C/Cl)C(=O)Cl>>O=C(Cl)C1=NOC1Cl  27
C=CC(=C)C1(C)CC1=O>>CC1(C2=CCC2)CC1=O  46
C=C/C(C)=C/C(O)Cl>>CC1=CC[C@@H]1[C@H](O)Cl  44
CC1=C=NCC=C1N>>CC1=C(N)C2CN=C12  41
O=C=NN=C=C1CN1>>O=C1N=N/C1=C1/CN1  36
C=CC(=C)CN(C)[SiH2]N>>CN(CC1=CCC1)[SiH2]N  47